Loss of ammonia, calculated (gas phase, electronic energies; products apart; closed-shell steps only)

reaction energy in kcal/mol
NC1CCC=C1O>>N.OC1=CCC=C1  14.6 ± 0.5
NCNC/C(=C/O[SiH3])CCl>>C=NC/C(=C/O[SiH3])CCl.N  12.6 ± 0.7
CC[C@](O)(CN)[C@H](C)N>>C=CC(O)(CC)CN.N  15.2 ± 0.6
C/C=C/C(C)(N)CF>>C=C/C=C(/C)CF.N  15.2 ± 0.6
CCSN(CC)C(N)(O)O>>CCSN(CC)C(=O)O.N  -9.8 ± 0.7
C/C(CN)=C1/CCNC1>>C=C(C)C1=CNCC1.N  3.7 ± 0.6
CCC1(C(=O)/C=N/N)CO1>>CCC1(C(=O)C#N)CO1.N  -12.5 ± 0.7
CC(N)C(C)(C)C=C=CCl>>C=CC(C)(C)C=C=CCl.N  17.4 ± 0.7
CCNSN>>CCN=S.N  26.8 ± 2.0
COCC(C)(N)CO>>CO/C=C(/C)CO.N  18.2 ± 0.6